Easiest calculated reactions found for O=CCc1ccncc1, by partner (electronic energies, gas phase; relative to separate molecules; ±0.9 kcal/mol)

| partner | products | barrier (kcal/mol) | reaction energy (kcal/mol) |
|---|---|---|---|
| formaldehyde oxide | c1cc(CC2OCOO2)ccn1 | -8.8 | -55.4 |
| ammonia | NC(O)Cc1ccncc1 | 28.4 | -12.9 |
| N,N-dimethylvinylamine | CC(O/C=C/c1ccncc1)N(C)C | 25.0 | -12.6 |
| nitrone | CN(O)Cc1cc(CC=O)ccn1 | 34.6 | -23.4 |
| ozone | O=CC[C@]12C=CN=C[C@H]1OOO2 | 13.9 | -20.6 |
| hydrogen fluoride | OC(F)Cc1ccncc1 | 32.9 | -13.0 |
| methyl azide | CN1N=NOC1Cc1ccncc1 | 20.6 | 0.4 |